Hydrogen transfer between molecules, calculated (gas phase, no zero-point energy; relative to the pair in contact; products in contact; machine-learned potential)

reaction energy, barrier in eV
- [F-].[SiH3]/C=C/CCl → F.[SiH3]/C=C/[CH-]Cl: 0.00 ± 0.02, 0.04 ± 0.02
- CC(C)(C)/C=C/CCl.[OH-] → CC(C)(C)/C=C/[CH-]Cl.O: -0.10 ± 0.03, 0.14 ± 0.03
- C=CC/C=C\CCl.[OH-] → C=CC/[C-]=C\CCl.O: 0.15 ± 0.02, 0.21 ± 0.03
- C=CCCl.[O-]O → C=C[CH-]Cl.OO: -0.04 ± 0.02, 0.24 ± 0.02
- FC(F)(F)c1ccc(/C=C/CCl)cc1.[OH-] → FC(F)(F)c1c[c-]c(/C=C/CCl)cc1.O: 0.19 ± 0.05, 0.26 ± 0.05
- C[O-].ClC/C=C/C1CO1 → CO.Cl[CH-]/C=C/C1CO1: -0.05 ± 0.03, 0.36 ± 0.03
- CC(=O)/C=C/CCl.[CH2-]C#N → C/C([O-])=C/C=C\Cl.CC#N: -1.00 ± 0.03, 0.44 ± 0.03
- C[O-].ClC/C=C\c1ccc(Cl)cc1 → CO.ClC/C=C\c1c[c-]c(Cl)cc1: 0.33 ± 0.04, 0.45 ± 0.04
- C=C(C)/C=C/CCl.[OH-] → C=C(C)/[C-]=C/CCl.O: 0.57 ± 0.02, 0.68 ± 0.02
- C[S-].FC(F)(F)/C=C\CCl → CS.FC(F)(F)/C=C\[CH-]Cl: 0.54 ± 0.03, 0.72 ± 0.03